Calculated reaction energies (gas phase, electronic energies; relative to separate molecules; ±5 kJ/mol)

Reactions of CC1=NC1(C)C.O=c1soc2csson12
- C=C1N(C23CSSON2C(=O)SO3)C1(C)C: reaction energy -64 kJ/mol
- C=C1N(C2(O)SOc3csson32)C1(C)C: reaction energy 47 kJ/mol
- CC1(C)N=C1CC1(O)SOc2csson21: reaction energy -5 kJ/mol